Loss of hydrogen bromide: 12 computed examples (gas phase, electronic energies; products apart; closed-shell steps only; ±0.6 kcal/mol)

reaction energy in kcal/mol
- BrC/C=C/CBr → Br.C=C/C=C/Br: 19.2
- C=CC1(Br)CCC=C1C → Br.C=C=C1CCC=C1C: 29.0
- O=C1CC(=NCBr)C1 → Br.C=NC1=CC(=O)C1: 18.5
- BrC/C=C/CBr → Br.C=C/C=C\Br: 18.9
- CC(F)(Br)C1CC1 → Br.C=C(F)C1CC1: 21.9
- C[C@H](C(=O)C=S)[C@H](O)Br → Br.CC(C=O)C(=O)C=S: 13.4
- OC1(Br)CNOC1 → Br.O=C1CNOC1: 9.7
- C[C@]1([SiH3])C[C@@H]1Br → Br.CC1([SiH3])C=C1: 47.0
- CC(C)(Br)/C(C#N)=N/CO → Br.C=C(C)/C(C#N)=N/CO: 17.6
- C[C@H](O)OC(=S)[C@H](C)Br → Br.C=CC(=S)OC(C)O: 19.1
- C=CC1(Br)CCC=C1C → Br.C=CC1=C(C)C=CC1: 13.6
- CO[C@]1(F)C[C@@H]1Br → Br.COC1(F)C=C1: 36.4